Computed reactions, easiest found (electronic energies, gas phase; reactants and products apart; closed-shell steps only)

reaction, barrier, reaction energy (kcal/mol)
BCC=C=C(N)CSS>>BC/C=C/C(=[NH2+])CS[S-],13.3 ± 0.6,-11.9 ± 0.7
BCC=C=C(N)CSS>>BC/C=C/C(=N)CSS,53.5 ± 0.6,-18.4 ± 0.6
BCC=C=C(N)CSS>>BCC=C=C(N)C=S.S,69.3 ± 2.1,+17.6 ± 0.7
NPF>>F.N=P,63.4 ± 0.2,+50.4 ± 0.2
NPF>>N=PF.[H][H],83.8 ± 0.2,+29.9 ± 0.2
[BH3-]C(/C=[O+]\C)CCl>>BC(CCl)COC,2.1 ± 0.5,-14.3 ± 0.5
[BH3-]C(/C=[O+]\C)CCl>>BC(CCCl)OC,10.9 ± 0.5,-14.1 ± 0.5
C#CC(C)(F)Cl.CCSNC>>C=C([S+]([CH-]C)NC)C(C)(F)Cl,42.8 ± 0.8,+11.7 ± 0.8
C[C@H]1O[C@@H](C)C(C)(C)O1>>C=COC(C)C(C)(C)O,67.7 ± 0.4,+17.2 ± 0.4
C[C@H]1O[C@@H](C)C(C)(C)O1>>C=CC(C)(C)OC(C)O,68.7 ± 0.4,+16.3 ± 0.4
C[C@H]1O[C@@H](C)C(C)(C)O1>>C=COC(C)(C)C(C)O,73.4 ± 0.4,+21.2 ± 0.4
C[C@H]1O[C@@H](C)C(C)(C)O1>>CCOC(C)(C)C(C)=O,83.5 ± 0.4,+6.7 ± 0.4
C[C@H]1O[C@@H](C)C(C)(C)O1>>C[C@H]1O[C@@H](C)C[C@@H](C)O1,129.4 ± 2.0,-1.4 ± 0.4
OC1CNCOCO1>>O=CCNCOCO,46.3 ± 0.6,+9.5 ± 0.6
OC1CNCOCO1>>C=NCC(O)OCO,48.6 ± 0.6,+8.8 ± 0.6
OC1CNCOCO1>>C1=COCOCN1.O,71.9 ± 0.6,+16.4 ± 0.6
OC1CNCOCO1>>O/C=C/NCOCO,76.0 ± 0.6,+16.5 ± 0.6
OC1CNCOCO1>>C=N.OC1COCO1,97.8 ± 0.6,+22.8 ± 0.6